Lowest calculated barriers found (gas phase, electronic energies; reactants and products apart; closed-shell steps only; from a machine-learned potential)

FC(F)CS.NO
→ F.NOC(F)CS: barrier 264 ± 2 kJ/mol, reaction energy -23 ± 2 kJ/mol

CS.c1c[nH]cn1
→ CSC1C=NCN1: barrier 181 ± 2 kJ/mol, reaction energy 22 ± 2 kJ/mol  (addition)
→ CSC1CNC=N1: barrier 215 ± 2 kJ/mol, reaction energy -6 ± 2 kJ/mol  (addition)
→ SCC1N=CCN1: barrier 279 ± 2 kJ/mol, reaction energy 13 ± 2 kJ/mol  (addition)

N#CCCS.c1c[nH]cn1
→ SCCC1=N[C@@H]2N=C[C@H]1N2: barrier 174 ± 3 kJ/mol, reaction energy 95 ± 3 kJ/mol  ([4+2] cycloaddition)
→ N=C(CCS)C1C=NC=N1: barrier 189 ± 3 kJ/mol, reaction energy 41 ± 3 kJ/mol  (addition)
→ N=C(CCS)n1ccnc1: barrier 237 ± 3 kJ/mol, reaction energy -24 ± 3 kJ/mol  (addition)
→ N#C[C@@H](CS)[C@@H]1N=CCN1: barrier 251 ± 3 kJ/mol, reaction energy 22 ± 3 kJ/mol  (addition)
→ SCC/C=N/C1C=NC=N1: barrier 287 ± 3 kJ/mol, reaction energy 76 ± 3 kJ/mol  (addition)

CC(=O)OCS.c1c[nH]cn1
→ CC(=O)OCSC1C=NCN1: barrier 146 ± 3 kJ/mol, reaction energy 26 ± 3 kJ/mol  (addition)
→ C[C@@]1(OCS)O[C@@H]2N=C[C@H]1N2: barrier 194 ± 3 kJ/mol, reaction energy 133 ± 3 kJ/mol  ([4+2] cycloaddition)
→ C[C@@](O)(OCS)[C@@H]1C=NC=N1: barrier 203 ± 3 kJ/mol, reaction energy 82 ± 3 kJ/mol  (addition)

NCCS.c1c[nH]cn1
→ NCCSC1C=NCN1: barrier 186 ± 3 kJ/mol, reaction energy 29 ± 3 kJ/mol  (addition)
→ NCCSC1CNC=N1: barrier 218 ± 3 kJ/mol, reaction energy 3 ± 3 kJ/mol  (addition)
→ SCCNC1CNC=N1: barrier 281 ± 3 kJ/mol, reaction energy 3 ± 3 kJ/mol  (addition)
→ SCCNC1CN=CN1: barrier 281 ± 3 kJ/mol, reaction energy 5 ± 3 kJ/mol  (addition)

CN(C)CS.c1c[nH]cn1
→ CN(C)CSC1N=CCN1: barrier 188 ± 3 kJ/mol, reaction energy 29 ± 3 kJ/mol  (addition)
→ CN(C)CSC1CN=CN1: barrier 211 ± 3 kJ/mol, reaction energy -11 ± 3 kJ/mol  (addition)
→ CN(C)[C@@H](S)[C@@H]1N=CCN1: barrier 275 ± 3 kJ/mol, reaction energy 16 ± 3 kJ/mol  (addition)

C=CC(=C)C.N#CCS
→ CC1=CCN=C(CS)C1: barrier 121 ± 3 kJ/mol, reaction energy -113 ± 3 kJ/mol  ([4+2] cycloaddition)
→ C=CC(C)(C)SCC#N: barrier 168 ± 9 kJ/mol, reaction energy -92 ± 3 kJ/mol  (addition)
→ CC(C)=CCSCC#N: barrier 172 ± 3 kJ/mol, reaction energy -103 ± 3 kJ/mol  (addition)
→ C=C(C)CCSCC#N: barrier 209 ± 3 kJ/mol, reaction energy -89 ± 3 kJ/mol  (addition)

C=CC(=C)C.COC(=O)CS
→ C=CC(=C)COC(CS)OC: barrier 255 ± 3 kJ/mol, reaction energy 67 ± 3 kJ/mol  (addition)
→ C=C=C(C)COC(CS)OC: barrier 291 ± 3 kJ/mol, reaction energy 114 ± 3 kJ/mol  (addition)

C=CC(=C)C.CP(C)CS
→ C=CC(C)(C)C(S)P(C)C: barrier 197 ± 9 kJ/mol, reaction energy -75 ± 3 kJ/mol  (addition)
→ C=C(C)CCSCP(C)C: barrier 201 ± 3 kJ/mol, reaction energy -78 ± 3 kJ/mol  (addition)
→ C/C=C(/C)CCP(C)CS: barrier 239 ± 9 kJ/mol, reaction energy -81 ± 3 kJ/mol  (addition)
→ C=C(C)CCC(S)P(C)C: barrier 337 ± 3 kJ/mol, reaction energy -84 ± 3 kJ/mol  (addition)
→ C=C(C)CCCP(C)CS: barrier 361 ± 3 kJ/mol, reaction energy -76 ± 3 kJ/mol  (addition)

C=CC(=C)C.SCC1CC1
→ C=CC(C)(C)C(S)C1CC1: barrier 216 ± 9 kJ/mol, reaction energy -77 ± 3 kJ/mol  (addition)
→ C=CC(C)CSCC1CC1: barrier 235 ± 3 kJ/mol, reaction energy -72 ± 3 kJ/mol  (addition)
→ C=C(C)CCC(S)C1CC1: barrier 347 ± 3 kJ/mol, reaction energy -87 ± 3 kJ/mol  (addition)
→ C=CC(C)CC1(CS)CC1: barrier 372 ± 4 kJ/mol, reaction energy -83 ± 3 kJ/mol  (addition)

C=CC(=C)C.SCC1CO1
→ C=C(C)[C@@H](C)SC[C@@H]1CO1: barrier 175 ± 3 kJ/mol, reaction energy -84 ± 3 kJ/mol  (addition)
→ CC(C)=CC[C@@H](S)[C@@H]1CO1: barrier 208 ± 9 kJ/mol, reaction energy -93 ± 3 kJ/mol  (addition)
→ C=C[C@@H](C)CSC[C@@H]1CO1: barrier 226 ± 3 kJ/mol, reaction energy -72 ± 3 kJ/mol  (addition)
→ C/C=C(/C)CC1(CS)CO1: barrier 237 ± 3 kJ/mol, reaction energy -104 ± 3 kJ/mol  (addition)

C=CC(=C)C.FC(F)(F)OCS
→ CC(C)=CCSCOC(F)(F)F: barrier 131 ± 4 kJ/mol, reaction energy -93 ± 4 kJ/mol  (addition)
→ C=CC(C)(C)SCOC(F)(F)F: barrier 167 ± 9 kJ/mol, reaction energy -85 ± 4 kJ/mol  (addition)
→ C=C(C)C(C)SCOC(F)(F)F: barrier 186 ± 9 kJ/mol, reaction energy -94 ± 4 kJ/mol  (addition)
→ C=C(C)CCSCOC(F)(F)F: barrier 218 ± 4 kJ/mol, reaction energy -84 ± 4 kJ/mol  (addition)